Computed reactions and their energies (gas phase, no zero-point energy; relative to the pair in contact; products in contact; ±2 kJ/mol)

Start: CC(=O)NC1CO1.[NH4+]
1. CC(=O)/[NH+]=C/CO.N; ΔE = +50 kJ/mol